Calculated reactions (electronic energies, gas phase; reactants and products apart; closed-shell steps only)

reactant: OC[C:2]#C/C([SiH3])=N\[CH3:1]
product: OC[CH:2]=C=C([SiH3])N=[CH2:1]
bonds: broken C1–H3; formed C2–H3
barrier: 1.86 ± 0.02 eV
reaction energy: -0.05 ± 0.02 eV

reactant: C/[N:1]=C(\C#CCO)[SiH3:2]
product: C[NH:1]C(C#CCO)=[SiH2:2]
bonds: broken Si2–H3; formed N1–H3
barrier: 2.14 ± 0.03 eV
reaction energy: 0.71 ± 0.03 eV

reactant: C/N=C(/[SiH3:1])[C:2]#[C:3]CO
product: C/N=C1/[SiH2:1]/[C:2]1=[CH:3]/CO
bonds: broken Si1–H4; formed Si1–C2, C3–H4
barrier: 2.31 ± 0.03 eV
reaction energy: 0.58 ± 0.02 eV

reactant: C/[N:1]=C(/[SiH3])C#C[CH2:2]O
product: C[NH:1]C([SiH3])=C=C=[CH:2]O
bonds: broken C2–H3; formed N1–H3
barrier: 3.20 ± 0.03 eV
reaction energy: 0.13 ± 0.02 eV

reactant: OC[C:3]#C/C([SiH3])=[N:2]\[CH3:1]
product: OC[C:3]1=C=C([SiH3])[NH:2][CH2:1]1
bonds: broken C1–H4; formed C1–C3, N2–H4
barrier: 4.04 ± 0.02 eV
reaction energy: 0.64 ± 0.02 eV

reactant: C[C@H]1C[C@@H](O)[CH2:1][C@@:2]1(C)[N:3]=[NH:4]
product: C[C@H]1C[C@@H](O)[CH:1]=[C:2]1C.[H:5][H:6].[N:3]#[N:4]
bonds: broken C1–H5, C2–N3, N4–H6; formed H5–H6
barrier: 1.58 ± 0.03 eV
reaction energy: -0.89 ± 0.03 eV

reactant: C[C@H]1C[C@@H](O)[CH2:1][C@@:2]1(C)[N:3]=N
product: C[C@H]1C[C@@H](O)[CH:1]=[C:2]1C.N=[NH:3]
bonds: broken C1–H4, C2–N3; formed N3–H4
barrier: 2.55 ± 0.03 eV
reaction energy: 0.91 ± 0.03 eV

reactant: C[C@H]1C[C@@H:1]([OH:2])[CH2:3][C@@]1(C)N=N
product: C[C@H]1C[CH:1]=[CH:3][C@@]1(C)N=N.[OH2:2]
bonds: broken C1–O2, C3–H4; formed O2–H4
barrier: 3.09 ± 0.03 eV
reaction energy: 0.50 ± 0.03 eV

reactant: C[C@H]1C[C@@H:1]([OH:2])[CH2:3][C@@]1(C)N=N
product: CC(C[CH:1]=[O:2])C(C)(N=N)[CH3:3]
bonds: broken C1–C3, O2–H4; formed C3–H4
barrier: 3.89 ± 0.03 eV
reaction energy: 0.23 ± 0.03 eV

reactant: ClCO[C:1]1=C[CH2:2]1
product: ClCO[C:1]C=[CH2:2]
bonds: broken C1–C2
barrier: 1.23 ± 0.02 eV
reaction energy: 0.27 ± 0.02 eV

reactant: Cl[C@H:3]([C@:2]1([CH3:1])COC[NH:5]1)[Br:4]
product: Cl[CH:3]([CH3:1])[C:2]1=[N:5]COC1.[BrH:4]
bonds: broken C1–C2, C3–Br4, N5–H6; formed C1–C3, Br4–H6
barrier: 2.49 ± 0.03 eV
reaction energy: 0.31 ± 0.03 eV

reactant: C[C@@]1([C@@H](Cl)Br)C[O:1][CH2:2][NH:3]1
product: C[C@](C[OH:1])([C@@H](Cl)Br)[N:3]=[CH2:2]
bonds: broken O1–C2, N3–H4; formed O1–H4
barrier: 2.96 ± 0.03 eV
reaction energy: 0.52 ± 0.03 eV

reactant: C[C@@:1]1([C@@H:2](Cl)Br)COC[NH:3]1
product: C[C:1]1=[N:3]COC1.Cl[CH2:2]Br
bonds: broken C1–C2, N3–H4; formed C2–H4
barrier: 2.96 ± 0.03 eV
reaction energy: 0.66 ± 0.03 eV

reactant: Cl[C@@H](Br)[C@:2]1([CH3:1])COC[NH:3]1
product: ClC(Br)[C:2](COC[NH2:3])=[CH2:1]
bonds: broken C1–H4, C2–N3; formed N3–H4
barrier: 3.10 ± 0.03 eV
reaction energy: 0.67 ± 0.03 eV

reactant: CS/[CH:3]=C(\Br)[NH2:4].SSNO[CH:2]=[O:1]
product: CS[C@@H:3](C(Br)=[NH:4])[C@@H:2](ONSS)[OH:1]
bonds: broken N4–H5; formed O1–H5, C2–C3
barrier: 0.86 ± 0.04 eV
reaction energy: -0.39 ± 0.04 eV

reactant: CCC1=[CH:1]ON1C.N[C:2]1=[CH:3]BCC1
product: CCC1=[C:1]([C:2]2(N)CCB[CH2:3]2)ON1C
bonds: broken C1–H4; formed C1–C2, H4–C3
barrier: 2.81 ± 0.04 eV
reaction energy: -0.44 ± 0.04 eV

reactant: CP1CC([C:2](C)=[CH2:1])CC[NH:3]S1
product: CP1C[C@H]2CC[N:3](S1)[CH2:1][C@H:2]2C
bonds: broken N3–H4; formed C1–N3, C2–H4
barrier: 4.26 ± 0.04 eV
reaction energy: -0.30 ± 0.03 eV

reactant: C=C(C)C1CP(C)S[NH:3][CH2:2][CH2:1]1
product: C=C(C)C(CP(C)S[N:3]=[CH2:2])[CH3:1]
bonds: broken C1–C2, N3–H4; formed C1–H4
barrier: 4.32 ± 0.03 eV
reaction energy: 0.49 ± 0.03 eV

reactant: C=C(C)[CH:1]1[CH2:2]CNSP(C)[CH2:3]1
product: C=C(C)/[CH:1]=[CH:3]/P(C)SNC[CH3:2]
bonds: broken C1–C2, C3–H4; formed C2–H4
barrier: 4.56 ± 0.04 eV
reaction energy: 0.38 ± 0.03 eV

reactant: COC(N)/C(=[CH:1]\Cl)[CH2:2][S:3][CH3:4]
product: COC(N)C([CH2:1]Cl)=[CH2:2].[S:3]=[CH2:4]
bonds: broken C2–S3, C4–H5; formed C1–H5
barrier: 1.95 ± 0.03 eV
reaction energy: 1.08 ± 0.03 eV

reactant: CC=[C:1]=C(C)N[SH:2]
product: C/C=[CH:1]/C(C)=[NH+]\[S-:2]
bonds: broken S2–H3; formed C1–H3
barrier: 0.75 ± 0.02 eV
reaction energy: -0.92 ± 0.02 eV

reactant: CC(=C=[CH:1]C)[NH:2][SH:3]
product: CC(C#[C:1]C)=[NH:2].[SH2:3]
bonds: broken C1–H4, N2–S3; formed S3–H4
barrier: 2.18 ± 0.09 eV
reaction energy: 0.04 ± 0.02 eV

reactant: CSB1[O:1][CH:2]1[CH3:3]
product: CSB([OH:1])[CH:2]=[CH2:3]
bonds: broken O1–C2, C3–H4; formed O1–H4
barrier: 1.94 ± 0.02 eV
reaction energy: -1.18 ± 0.02 eV

reactant: CC1[B:2](S[CH3:1])[O:3]1
product: CC([B:2]1S[CH2:1]1)[OH:3]
bonds: broken C1–H4, B2–O3; formed C1–B2, O3–H4
barrier: 2.67 ± 0.02 eV
reaction energy: 0.83 ± 0.02 eV

reactant: CS[B:1]1[O:2][CH:3]1C
product: CS[BH:1][C:3](C)=[O:2]
bonds: broken B1–O2, C3–H4; formed B1–H4
barrier: 2.76 ± 0.02 eV
reaction energy: 0.43 ± 0.02 eV

reactant: CS[B:1]1[O:2][CH:3]1[CH3:4]
product: CS[B:1]([CH:3]=[O:2])[CH3:4]
bonds: broken B1–O2, C3–C4; formed B1–C4
barrier: 2.99 ± 0.02 eV
reaction energy: 0.26 ± 0.02 eV

reactant: C[CH:3]1O[B:2]1S[CH3:1]
product: C[CH2:3]O[B:2]1S[CH2:1]1
bonds: broken C1–H4, B2–C3; formed C1–B2, C3–H4
barrier: 3.19 ± 0.02 eV
reaction energy: -0.43 ± 0.02 eV

reactant: F[C:3]1([N:2]=C=[CH2:1])C=[CH:4]1
product: F[C:3]1=C[CH:4]1[CH2:1]C#[N:2]
bonds: broken N2–C3; formed C1–C4
barrier: 1.44 ± 0.02 eV
reaction energy: -0.76 ± 0.02 eV

reactant: C=[C:1]=N[C:2]1(F)C=[CH:3]1
product: C=[C:1]1N=[C:2](F)C=[CH:3]1
bonds: broken C2–C3; formed C1–C3
barrier: 1.80 ± 0.02 eV
reaction energy: -2.85 ± 0.02 eV

reactant: C=C=N[C:1]1([F:2])C=[CH:3]1
product: C=C=N[C:1]1=C[CH:3]1[F:2]
bonds: broken C1–F2; formed F2–C3
barrier: 1.94 ± 0.02 eV
reaction energy: 0.12 ± 0.02 eV

reactant: CC[S:1][C:2](C)(C(C)C)[NH2:3]
product: CC(C)[C:2](C)=[NH:3].CC[SH:1]
bonds: broken S1–C2, N3–H4; formed S1–H4
barrier: 1.84 ± 0.03 eV
reaction energy: 0.66 ± 0.03 eV

reactant: CC[S:1][C:2](N)(C(C)C)[CH3:3]
product: CC(C)[C:2](N)=[CH2:3].CC[SH:1]
bonds: broken S1–C2, C3–H4; formed S1–H4
barrier: 2.04 ± 0.03 eV
reaction energy: 0.83 ± 0.03 eV

reactant: CC(C)[C:3](C)(N)[S:2][CH2:1]C
product: CC(C)[CH:3](C)N.C[CH:1]=[S:2]
bonds: broken C1–H4, S2–C3; formed C3–H4
barrier: 2.97 ± 0.09 eV
reaction energy: 0.98 ± 0.03 eV

reactant: CCS[C:1](C(C)C)([CH3:2])[NH2:3]
product: CCS[C:1](C(C)C)=[NH:3].[CH4:2]
bonds: broken C1–C2, N3–H4; formed C2–H4
barrier: 4.25 ± 0.09 eV
reaction energy: 0.38 ± 0.03 eV

reactant: CCS[C:1](C)([NH2:2])[CH:3](C)C
product: CCS[C:1](C)=[NH:2].C[CH2:3]C
bonds: broken C1–C3, N2–H4; formed C3–H4
barrier: 4.29 ± 0.03 eV
reaction energy: 0.51 ± 0.03 eV